Calculated reactions, lowest barriers found (gas phase, no zero-point energy; relative to separate molecules; products apart, ions in contact; closed-shell steps only; from a machine-learned potential)

**C=NC(OC)C(=C)OC**
* C=C(/C=N/C)OC.C=O, barrier 192 ± 3 kJ/mol; ΔE 45 ± 3 kJ/mol  (loss of formaldehyde)
* C=C(/C=N\C)OC.C=O, barrier 201 ± 3 kJ/mol; ΔE 49 ± 3 kJ/mol  (loss of formaldehyde)
* C=N/C=C(/C)OC.C=O, barrier 218 ± 3 kJ/mol; ΔE 36 ± 3 kJ/mol  (loss of formaldehyde)
* C=C([O-])C(OC)[N+](=C)C, barrier 303 ± 3 kJ/mol; ΔE 107 ± 3 kJ/mol  ([1,4] shift of a group)
* C#COC.C/N=C\OC, barrier 328 ± 3 kJ/mol; ΔE 173 ± 3 kJ/mol
* C#CC(N=C)OC.CO, barrier 340 ± 3 kJ/mol; ΔE 155 ± 3 kJ/mol  (loss of methanol)
* C=C1OCCNC1OC, barrier 416 ± 3 kJ/mol; ΔE -64 ± 3 kJ/mol


**CC1C=CNO1.O/N=c1\ccnns1**
* C[C@@H]1ON[C@@H]2[C@H]1[C@H]1C=NN2S/C1=N/O, barrier 72 ± 4 kJ/mol; ΔE -127 ± 4 kJ/mol  ([4+2] cycloaddition)
* CC1C=C[N-]O1.O/N=c1\cc[nH+]ns1, barrier 85 ± 9 kJ/mol; ΔE 35 ± 10 kJ/mol  (hydrogen transfer between molecules)
* C[C@@H]1C[C@@H](/[N+]([O-])=c2/ccnns2)NO1, barrier 97 ± 4 kJ/mol; ΔE -70 ± 4 kJ/mol  (addition)
* C/C=C\C=N/O.[O-]/[NH+]=c1\ccnns1, barrier 159 ± 4 kJ/mol; ΔE 25 ± 4 kJ/mol


**CN1COC1(Cl)ON**
* C=[N+](C)C([O-])(Cl)ON, barrier 139 ± 2 kJ/mol; ΔE -18 ± 2 kJ/mol  (ring opening)
* C=NC.NOC(=O)Cl, barrier 140 ± 2 kJ/mol; ΔE -30 ± 2 kJ/mol  (retro-[2+2] cycloaddition)
* C/N=C(/Cl)ON.C=O, barrier 192 ± 2 kJ/mol; ΔE 58 ± 2 kJ/mol  (retro-[2+2] cycloaddition)


**[BH3-][N+]#CC**
* BN=CC, barrier 96 ± 1 kJ/mol; ΔE -73 ± 1 kJ/mol  ([1,3] hydrogen shift)
* BCC#N.[H][H], barrier 190 ± 1 kJ/mol; ΔE 104 ± 1 kJ/mol  (loss of hydrogen)
* CC1=[NH+][BH2-]1, barrier 215 ± 1 kJ/mol; ΔE 48 ± 1 kJ/mol
* B[N+]#[C-].C, barrier 421 ± 1 kJ/mol; ΔE 37 ± 1 kJ/mol  (loss of methane)


**COC(=O)CC([O-])(Cc1cccs1)OC**
* COC(=O)CC(=O)OC.[CH2-]c1cccs1, barrier 101 ± 4 kJ/mol; ΔE 85 ± 5 kJ/mol  (dissociation)
* COC(=O)CC(O)(Cc1[c-]ccs1)OC, barrier 116 ± 4 kJ/mol; ΔE 114 ± 4 kJ/mol  ([1,5] hydrogen shift)
* COC(CC(=O)[O-])(Cc1cccs1)OC, barrier 255 ± 4 kJ/mol; ΔE -37 ± 4 kJ/mol  ([1,5] shift of a group)


**C=C(C)O/C=C\[SiH2]N**
* C#CC.N[SiH2]CC=O, barrier 247 ± 3 kJ/mol; ΔE 92 ± 2 kJ/mol
* C=C=C.N[SiH2]CC=O, barrier 259 ± 2 kJ/mol; ΔE 97 ± 2 kJ/mol
* CC(=O)C/C=C\[SiH2]N, barrier 267 ± 3 kJ/mol; ΔE -69 ± 2 kJ/mol  ([1,3] shift of a group)
* C[C@@]12C[C@H]([SiH2]N)[C@@H]1O2, barrier 289 ± 9 kJ/mol; ΔE 54 ± 2 kJ/mol


**CC#CCC([O-])(CN)OC**
* COC1(CN)C[C-]=C(C)O1, barrier 84 ± 3 kJ/mol; ΔE 54 ± 3 kJ/mol  (ring closure (ring of 5))
* C=C=[C-]C.COC(=O)CN, barrier 98 ± 3 kJ/mol; ΔE 69 ± 3 kJ/mol  (dissociation)
* [CH2-]C#CCC(O)(CN)OC, barrier 143 ± 3 kJ/mol; ΔE 64 ± 3 kJ/mol  ([1,6] hydrogen shift)
* C[C-]=C=CC(O)(CN)OC, barrier 160 ± 3 kJ/mol; ΔE 78 ± 3 kJ/mol  ([1,3] hydrogen shift)
* CC#CCC(O)([CH-]N)OC, barrier 228 ± 3 kJ/mol; ΔE 175 ± 3 kJ/mol  ([1,3] hydrogen shift)
* C/C=C1/CC([O-])(OC)CN1, barrier 330 ± 9 kJ/mol; ΔE -88 ± 3 kJ/mol


**C=CC(C)C(O)=C=O**
* C[C@@H]1C(=O)C(=O)[C@H]1C, barrier 133 ± 1 kJ/mol; ΔE -91 ± 1 kJ/mol
* C/C=C\COC#CO, barrier 248 ± 1 kJ/mol; ΔE 179 ± 2 kJ/mol  ([3,3] sigmatropic shift)
* C[C@@H]1C(O)=C2OC[C@@H]21, barrier 274 ± 1 kJ/mol; ΔE 194 ± 1 kJ/mol


**CC1=CCC(C)O[Si]1(C)C**
* C=CC/C=C(/C)[Si](C)(C)O, barrier 291 ± 3 kJ/mol; ΔE 63 ± 3 kJ/mol
* C/C=C/C=C(/C)[Si](C)(C)O, barrier 296 ± 3 kJ/mol; ΔE 33 ± 3 kJ/mol
* C=CO[Si](C)(C)C(C)C=C, barrier 304 ± 3 kJ/mol; ΔE 102 ± 3 kJ/mol
* CC(=O)C/C=C(/C)[SiH](C)C, barrier 323 ± 3 kJ/mol; ΔE 169 ± 3 kJ/mol
* C.CC1=[Si](C)OC(C)C=C1, barrier 338 ± 3 kJ/mol; ΔE 224 ± 3 kJ/mol  (loss of methane)


**OC[C@@H]1OCNC[C@@H]1Cl**
* OCC1(Cl)CCNCO1, barrier 247 ± 3 kJ/mol; ΔE -21 ± 3 kJ/mol
* C=NC[C@H](Cl)[C@@H](O)CO, barrier 253 ± 3 kJ/mol; ΔE 45 ± 3 kJ/mol
* Cl.OCC1C=CNCO1, barrier 258 ± 3 kJ/mol; ΔE 71 ± 3 kJ/mol  (loss of hydrogen chloride)
* C=C1OCNCC1Cl.O, barrier 308 ± 3 kJ/mol; ΔE 49 ± 3 kJ/mol  (loss of water)
* O/C=C/C(Cl)CNCO, barrier 325 ± 3 kJ/mol; ΔE 48 ± 3 kJ/mol
* O/C=C\C(Cl)CNCO, barrier 344 ± 3 kJ/mol; ΔE 40 ± 3 kJ/mol
* O[C@H]1C[C@@H](Cl)CNCO1, barrier 433 ± 3 kJ/mol; ΔE -18 ± 3 kJ/mol
* C=O.ClC1CNCOC1, barrier 439 ± 3 kJ/mol; ΔE 93 ± 3 kJ/mol  (loss of formaldehyde)


**CP[C@@H]1[C@H](S)C[C@H]1Cl**
* CP[C@H]1C=C[C@H]1S.Cl, barrier 247 ± 2 kJ/mol; ΔE 105 ± 2 kJ/mol  (loss of hydrogen chloride)
* CPC1=CCC1S.Cl, barrier 248 ± 2 kJ/mol; ΔE 88 ± 2 kJ/mol  (loss of hydrogen chloride)
* CPCC(Cl)CC=S, barrier 266 ± 2 kJ/mol; ΔE -8 ± 2 kJ/mol
* C=CCl.CP/C=C\S, barrier 273 ± 9 kJ/mol; ΔE 98 ± 2 kJ/mol  (retro-[2+2] cycloaddition)
* CP[C@H](C=S)[C@@H](C)Cl, barrier 296 ± 2 kJ/mol; ΔE -20 ± 2 kJ/mol


**C=C(/C=C/C)C(=O)N(C)N**
* CC1C=C(C(=O)N(C)N)C1, barrier 188 ± 3 kJ/mol; ΔE 40 ± 3 kJ/mol  (ring closure (ring of 4))